Computed reactions and barriers (electronic energies, gas phase; machine-learned potential, ±0.5 kcal/mol)

CC1=C(Cl)[CH2:1][CH:2]1N → C/C(C(Cl)=[CH2:1])=[CH:2]\N (ring opening): broken C1-C2; barrier 25 kcal/mol, energy change -10 kcal/mol

C[C:1]1=[C:2](Cl)CC1[NH2:3] → C[C@@:1]12[C@@H](C[C@H:2]1Cl)[NH:3]2 (rearrangement): broken N3-H4; formed C1-N3, C2-H4; barrier 83 kcal/mol, energy change 12 kcal/mol

CC1=C(Cl)[CH2:1][CH:2]1[NH2:3] → C/C(=C(\Cl)[CH3:1])[CH:2]=[NH:3] (rearrangement): broken C1-C2, N3-H4; formed C1-H4; barrier 87 kcal/mol, energy change -12 kcal/mol